Addition, calculated reaction energy and barrier (gas phase, electronic energies; relative to separate molecules; closed-shell steps only; from a machine-learned potential)

(reaction energy, barrier; kcal/mol)
Cl.N#CC/C=C/CCl | N#CCCC(Cl)CCl | -20.4 ± 0.6 | 41.9 ± 0.6
ClC/C=C/C1CCC1.NO | ONC(CCCl)C1CCC1 | -20.7 ± 0.7 | 51.5 ± 0.7
CCC1=NC1O.CN1CC=CC1 | CCC1=N[C@@H]1O[C@H]1CCN(C)C1 | -17.8 ± 0.8 | 52.1 ± 0.8
C#C/C=C\CCl.O | C=C(O)/C=C\CCl | -28.7 ± 0.5 | 52.6 ± 0.5
Oc1ccccc1.S/C=C/CCl | O[C@@H]1C=CC=C[C@H]1[C@@H](S)/C=C/Cl | +14.8 ± 0.8 | 59.7 ± 0.8
COc1ccc(/C=C/CCl)cc1.O | COC1=CCC(O)(/C=C/CCl)C=C1 | +22.3 ± 0.9 | 74.7 ± 1.0